Computed reactions, easiest found (gas phase, no zero-point energy; reactants and products apart)

**C#CC=C.c1ccncc1**

| product | reaction energy (eV) | barrier (eV) | kind |
|---|---|---|---|
| C#C[C@@H]1C[C@H]2C=C[C@@H]1N=C2 | -0.11 ± 0.03 | 1.33 ± 0.03 | [4+2] cycloaddition |
| C=CC1=C[C@@H]2C=C[C@H]1C=N2 | -0.67 ± 0.03 | 1.46 ± 0.03 | [4+2] cycloaddition |
| C1=CCN2C=CC=CC2C=1 | 0.78 ± 0.03 | 1.46 ± 0.03 | [4+2] cycloaddition |
| C=CC1=C[C@@H]2C=C[C@H]1N=C2 | -0.66 ± 0.03 | 1.47 ± 0.03 | [4+2] cycloaddition |
| C1=CC[C@@H]2C=CC=N[C@@H]2C=1 | 0.67 ± 0.03 | 1.83 ± 0.03 | [4+2] cycloaddition |
| C1=CC[C@@H]2C=NC=C[C@@H]2C=1 | 0.71 ± 0.03 | 1.83 ± 0.03 | [4+2] cycloaddition |
| C#CC1CC2C=CN1C=C2 | 0.75 ± 0.03 | 1.86 ± 0.03 | [4+2] cycloaddition |
| C1=CC[C@@H]2N=CC=C[C@@H]2C=1 | 0.66 ± 0.03 | 1.88 ± 0.03 | [4+2] cycloaddition |
| C1=CC[C@@H]2C=CN=C[C@@H]2C=1 | 0.70 ± 0.03 | 1.90 ± 0.03 | [4+2] cycloaddition |
| C#CC1CN2C=CC1C=C2 | 0.69 ± 0.03 | 1.94 ± 0.03 | [4+2] cycloaddition |
| C#CC(=C)C1C=CCC=N1 | 0.35 ± 0.03 | 2.59 ± 0.03 | addition |

**C=CCOC.c1ccncc1**

| product | reaction energy (eV) | barrier (eV) | kind |
|---|---|---|---|
| COC[C@@H]1C[C@@H]2C=C[C@H]1N=C2 | -0.31 ± 0.03 | 1.23 ± 0.03 | [4+2] cycloaddition |
| COC[C@@H]1C[C@@H]2C=C[C@H]1C=N2 | -0.33 ± 0.03 | 1.28 ± 0.03 | [4+2] cycloaddition |
| COC[C@@H]1C[C@H]2C=C[C@@H]1N=C2 | -0.29 ± 0.03 | 1.35 ± 0.03 | [4+2] cycloaddition |
| COCC1CN2C=CC1C=C2 | 0.55 ± 0.03 | 1.87 ± 0.03 | [4+2] cycloaddition |
| CO/C=C/CC1CC=CC=N1 | 0.10 ± 0.03 | 2.16 ± 0.04 | addition |
| CO/C=C\CC1CC=CC=N1 | 0.14 ± 0.03 | 2.18 ± 0.03 | addition |
| CO/C=C/CC1C=CC=NC1 | 0.16 ± 0.03 | 2.18 ± 0.03 | addition |
| CO/C=C\CC1C=CC=NC1 | 0.22 ± 0.03 | 2.19 ± 0.03 | addition |
| C=CCOCC1C=CCN=C1 | 0.39 ± 0.03 | 3.03 ± 0.03 | addition |
| C=CCOCC1C=CCC=N1 | 0.30 ± 0.03 | 3.30 ± 0.03 | addition |
| C=C(COC)N1C=CCC=C1 | 0.31 ± 0.03 | 3.41 ± 0.04 | addition |
| C=CCOCC1C=CNC=C1 | 0.20 ± 0.03 | 3.66 ± 0.03 | addition |

**C=Cc1ccc(C)cc1.c1ccncc1**

| product | reaction energy (eV) | barrier (eV) | kind |
|---|---|---|---|
| CC1=C[C@@H]2C(=CC[C@H]3N=CC=C[C@@H]23)C=C1 | 0.71 ± 0.05 | 1.85 ± 0.05 | [4+2] cycloaddition |
| C=C[C@@]12C=CC(C)=C[C@@H]1[C@@H]1C=C[C@H]2N=C1 | 1.36 ± 0.05 | 2.22 ± 0.05 | [4+2] cycloaddition |

**C=CB(O)O.c1ccncc1**

| product | reaction energy (eV) | barrier (eV) | kind |
|---|---|---|---|
| OB(O)[C@@H]1C[C@H]2C=C[C@@H]1C=N2 | -0.14 ± 0.03 | 1.28 ± 0.03 | [4+2] cycloaddition |
| OB(O)C1CN2C=CC1C=C2 | 0.84 ± 0.04 | 1.93 ± 0.04 | [4+2] cycloaddition |

**C=COc1ccccc1.c1ccncc1**

| product | reaction energy (eV) | barrier (eV) | kind |
|---|---|---|---|
| C1=C[C@@H]2N=C[C@H]1C[C@@H]2Oc1ccccc1 | -0.25 ± 0.05 | 1.52 ± 0.05 | [4+2] cycloaddition |

**C=CCl.c1ccncc1**

| product | reaction energy (eV) | barrier (eV) | kind |
|---|---|---|---|
| Cl[C@@H]1C[C@H]2C=C[C@@H]1C=N2 | -0.31 ± 0.03 | 1.35 ± 0.03 | [4+2] cycloaddition |
| Cl[C@@H]1C[C@H]2C=C[C@@H]1N=C2 | -0.25 ± 0.03 | 1.41 ± 0.03 | [4+2] cycloaddition |
| ClC1CN2C=CC1C=C2 | 0.54 ± 0.03 | 1.99 ± 0.03 | [4+2] cycloaddition |
| Cl/C=C/C1C=CCC=N1 | 0.39 ± 0.03 | 2.40 ± 0.03 | addition |
| C=C(Cl)C1C=CCC=N1 | 0.31 ± 0.03 | 2.46 ± 0.03 | addition |
| Cl/C=C/C1C=CNC=C1 | 0.24 ± 0.03 | 2.92 ± 0.03 | addition |
| C=C(Cl)N1C=CCC=C1 | 0.38 ± 0.03 | 3.38 ± 0.03 | addition |

**C=C[SiH3].c1cc[nH]c1**

| product | reaction energy (eV) | barrier (eV) | kind |
|---|---|---|---|
| C=C[SiH2]C1C=CCN1 | 0.04 ± 0.02 | 1.72 ± 0.02 | addition |
| [SiH3]CCC1C=CN=C1 | -0.31 ± 0.02 | 1.96 ± 0.02 | addition |
| C[C@@H]([SiH3])[C@H]1C=CN=C1 | -0.26 ± 0.02 | 2.05 ± 0.02 | addition |
| C[C@@H]([SiH3])[C@@H]1C=CN=C1 | -0.26 ± 0.02 | 2.06 ± 0.02 | addition |
| C=C([SiH3])C1C=CCN1 | 0.11 ± 0.02 | 2.62 ± 0.02 | addition |
| CC([SiH3])n1cccc1 | -0.81 ± 0.02 | 2.89 ± 0.02 | addition |

**C=C.c1cc[nH]c1**

| product | reaction energy (eV) | barrier (eV) | kind |
|---|---|---|---|
| C1=C[C@H]2CC[C@@H]1N2 | -0.25 ± 0.02 | 1.23 ± 0.02 | [4+2] cycloaddition |
| CCC1C=CN=C1 | -0.40 ± 0.02 | 2.09 ± 0.02 | addition |
| C=CC1C=CCN1 | 0.17 ± 0.02 | 2.63 ± 0.02 | addition |
| CCn1cccc1 | -1.00 ± 0.02 | 2.97 ± 0.02 | addition |

**C=CCC=C.c1cc[nH]c1**

| product | reaction energy (eV) | barrier (eV) | kind |
|---|---|---|---|
| C=CC[C@@H]1C[C@H]2C=C[C@@H]1N2 | -0.23 ± 0.03 | 1.27 ± 0.03 | [4+2] cycloaddition |
| C=C/C=C\CC1C=CNC1 | -0.10 ± 0.03 | 2.06 ± 0.03 | addition |
| C=CC[C@@H](C)[C@@H]1C=CN=C1 | -0.35 ± 0.03 | 2.11 ± 0.03 | addition |
| C=CCCCC1C=CN=C1 | -0.30 ± 0.03 | 2.18 ± 0.03 | addition |
| C=CCCCc1cc[nH]c1 | -1.08 ± 0.03 | 4.14 ± 0.03 | addition |

**C=Cc1cccs1.c1cc[nH]c1**

| product | reaction energy (eV) | barrier (eV) | kind |
|---|---|---|---|
| C1=C[C@@H]2N[C@H]1C[C@@H]2c1cccs1 | -0.10 ± 0.04 | 1.18 ± 0.04 | [4+2] cycloaddition |
| C[C@@H](c1cccs1)[C@H]1C=CC=N1 | -0.39 ± 0.04 | 2.21 ± 0.04 | addition |
| C1=CS/C(=C\Cc2cc[nH]c2)C1 | -0.16 ± 0.04 | 3.33 ± 0.04 | addition |
| C=CC1=CC[C@@H]([C@@H]2C=C=CN2)S1 | 2.84 ± 0.04 | 4.45 ± 0.04 | addition |

**C=CCN.c1cc[nH]c1**

| product | reaction energy (eV) | barrier (eV) | kind |
|---|---|---|---|
| NC[C@@H]1C[C@@H]2C=C[C@H]1N2 | -0.20 ± 0.03 | 1.24 ± 0.03 | [4+2] cycloaddition |
| C[C@@H](CN)[C@H]1C=CN=C1 | -0.39 ± 0.03 | 2.05 ± 0.03 | addition |
| NCCCC1C=CN=C1 | -0.31 ± 0.03 | 2.13 ± 0.03 | addition |
| C[C@@H](CN)[C@H]1C=CC=N1 | -0.54 ± 0.03 | 2.21 ± 0.03 | addition |
| CC(CN)c1ccc[nH]1 | -1.32 ± 0.03 | 2.71 ± 0.09 | addition |
| C=CCNC1CC=CN1 | 0.20 ± 0.03 | 3.01 ± 0.03 | addition |
| NCCCn1cccc1 | -0.92 ± 0.03 | 3.07 ± 0.03 | addition |
| C=CCNC1C=CNC1 | 0.29 ± 0.03 | 3.10 ± 0.03 | addition |

**C=COC(F)(F)F.c1cc[nH]c1**

| product | reaction energy (eV) | barrier (eV) | kind |
|---|---|---|---|
| FC(F)(F)O[C@@H]1C[C@@H]2C=C[C@H]1N2 | -0.31 ± 0.04 | 1.27 ± 0.04 | [4+2] cycloaddition |
| C[C@@H](OC(F)(F)F)[C@@H]1C=CN=C1 | -0.44 ± 0.04 | 2.18 ± 0.04 | addition |
| C=CC1C=CC=N1.OC(F)(F)F | 0.23 ± 0.04 | 2.22 ± 0.04 |  |
| FC(F)(F)OCCC1C=CN=C1 | -0.36 ± 0.04 | 2.32 ± 0.04 | addition |
| FC(F)(F)O/C=C\C1C=CCN1 | 0.19 ± 0.04 | 2.50 ± 0.04 | addition |
| C=C(OC(F)(F)F)C1C=CCN1 | 0.15 ± 0.04 | 2.65 ± 0.04 | addition |
| FC(F)(F)O/C=C/C1C=CCN1 | 0.19 ± 0.04 | 2.69 ± 0.04 | addition |
| FC(F)(F)O/C=C/C1CC=CN1 | 0.00 ± 0.04 | 3.72 ± 0.04 | addition |